Loss of propene, calculated barrier and reaction energy (electronic energies, gas phase; products apart; closed-shell steps only; ±0.6 kcal/mol)

barrier, reaction energy in kcal/mol
C=CC(=S)COCCC>>C=CC.C=CC(=S)CO  72  13
C/C(S)=C(\F)SC(C)C>>C=CC.CC(S)C(F)=S  46  20
C#CSN(C)CC=C>>C#CSN=C.C=CC  56  17
CC(CF)C(N)=S>>C=CC.NC(F)=S  78  22
C=C=C(Cl)OCCC>>C=CC.C=CC(=O)Cl  38  -20
CCCC(C=O)CF>>C=CC.O/C=C/CF  61  31